Calculated barriers (gas phase, electronic energies; relative to separate molecules; from a machine-learned potential, ±0.9 kcal/mol)

CN(C)/C=C\S(C)=O.c1cc[nH]c1
- CN(C)C(CS(C)=O)C1C=CC=N1: Ea = 30 kcal/mol  (addition)
- CN(C)C1[CH-][S+](C)OC2NC=CC21: Ea = 56 kcal/mol  ([4+2] cycloaddition)
- CS/C=C\N(C)C.On1cccc1: Ea = 67 kcal/mol